Calculated relative energies of isomers, kcal/mol (gas phase, electronic energies; best shapes found)

N=C1C=NC(O)(SS)C1  0.0
C=C(N)/C=N\C(=O)SS  1.9 ± 0.6
C=C1C=NC(O)(SS)N1  2.1 ± 0.6
NC1=CC1/N=C(\O)SS  46.2 ± 0.6

O=C1CCP/C1=C/O  0.0
O=CC1=C(O)CCP1  1.6 ± 0.6
O=C1CCP=C1CO  8.2 ± 0.6
O=CC1=PCCC1O  12.7 ± 0.6
O=C[C@@H]1P2CC[C@@]12O  26.0 ± 0.6
O/C=C1\P2CCC12O  43.9 ± 0.6

CC/C(C#N)=C\CO  0.0
CC[C@@H](C#N)[C@H]1CO1  11.8 ± 0.6
CCC(=C=N)C1CO1  37.0 ± 0.6

C=NCO[Si](C)(C)C  0.0
CO[Si](C)(C)N1CC1  3.4 ± 0.6
C/C=N/O[Si](C)(C)C  17.7 ± 0.6
C[Si](C)(C)ON1CC1  42.6 ± 0.6
C[Si](C)(C)[N+]1([O-])CC1  72.1 ± 0.6

CO[C@@H]1CC2=CC=C[C@H]21  0.0
C#CCC(=C)/C=C/OC  14.2 ± 0.4
C#CCC1=CC(OC)C1  26.5 ± 0.4
C#C[C@@H]1[C@@H]2C[C@@H](OC)[C@H]12  31.3 ± 0.4
C#CC[C@H]1[C@@H]2[C@H](OC)[C@H]12  46.0 ± 0.4

CC1CSC(=O)C1(C)C  0.0
C[C@@H]1CSC[C@@]1(C)C=O  15.3 ± 0.6
CC/C=C(/C)C(=O)SC  21.1 ± 0.6
CSCC(C)C(C)=C=O  36.2 ± 0.6
CSC[C@@H]1C[C@]1(C)C=O  39.0 ± 0.6
C/C([O-])=C1\C(C)C[S+]1C  66.4 ± 0.6

C/C(F)=P\N=C\Cl  0.0
[C-]#[N+]PC(C)(F)Cl  0.4 ± 0.5
CC(F)(Cl)P1=CN=1  9.1 ± 0.5

O=CC1SC1=C=S  0.0
O=C(C#[S+])/C=C/[S-]  15.6 ± 2.1
S=C=C1O[C@@H]2S[C@H]12  24.7 ± 0.5

CC1=CN=CC1O  0.0
CC1(C=O)C=NC1  14.3 ± 0.5
CC1=CNC1C=O  19.8 ± 0.5
C[C@@]12C=N[C@@H]1[C@@H]2O  42.0 ± 0.5

CC1=CN(N)CNC1C  0.0
C=N[C@@H](C)[C@H](C)/C=N/N  6.9 ± 0.6
C=N[C@@H](C)[C@@H](C)/C=N/N  8.0 ± 0.6
C=[NH+]C(C)/C(C)=C\[N-]N  48.3 ± 0.7